Isomers by computed energy, kcal/mol (gas phase, no zero-point energy; best shapes found; ±0.7 kcal/mol)

CC(=O)C=C=C(C)C(=N)Cl < CC(=O)C#C/C(C)=C(\N)Cl < CC(=C=C1CC1=O)C(N)Cl
0.0, 6.3, 43.6